Computed activation energies (gas phase, electronic energies; relative to the pair in contact; machine-learned potential, ±1.7 kJ/mol)

Start: COC(=O)/C=C/C(C)C.[OH-]

| product | barrier (kJ/mol) | kind |
|---|---|---|
| O.[CH2-]C(C)/C=C/C(=O)OC | 61 | hydrogen transfer between molecules |